[1,3] hydrogen shift, calculated barrier and reaction energy (gas phase, electronic energies; closed-shell steps only)

barrier, reaction energy in eV
C=CC(C=[OH+])[N+](=O)[O-] | C=C/C(=C\O)[N+](=O)O | 1.33 ± 0.02 | -0.96 ± 0.03
CNC(=O)C(C)COC | C/N=C(/O)C(C)COC | 2.05 ± 0.03 | +0.63 ± 0.03
N=C(CC(N)=O)OCCCl | N=C(/C=C(\N)O)OCCCl | 2.65 ± 0.03 | +0.72 ± 0.03
COC(=N)CS(C)(=O)=O | C=S(=O)(O)CC(=N)OC | 2.83 ± 0.03 | +2.05 ± 0.03
NC(=O)C(O)S | N/C(O)=C(\O)S | 2.89 ± 0.02 | +0.92 ± 0.02
N=C(CC(F)(F)F)OCOC(F)(F)F | N/C(=C/C(F)(F)F)OCOC(F)(F)F | 3.03 ± 0.04 | +0.51 ± 0.04
CC(=N)OCCCl | C=C(N)OCCCl | 3.14 ± 0.02 | +0.55 ± 0.02
CC(=N)OCS(C)(=O)=O | C=C(N)OCS(C)(=O)=O | 3.23 ± 0.03 | +0.50 ± 0.03
COC(=N)CC(C)(C)C | CO/C(N)=C/C(C)(C)C | 3.25 ± 0.03 | +0.68 ± 0.03
Cc1nsc(C(=O)Cl)n1 | C=C1N=C(C(=O)Cl)SN1 | 3.59 ± 0.03 | +1.35 ± 0.03